Loss of methane, calculated barrier and reaction energy (gas phase, no zero-point energy; products apart; closed-shell steps only; from a machine-learned potential)

(barrier, reaction energy; kJ/mol)
CC(=O)N[C@@H]1C(=O)N[C@H]1OC(C)=O | C.CC(=O)O[C@@H]1NC(=O)[C@H]1N=C=O | 370 ± 4 | +84 ± 4
CO/C(Cl)=N\C=N | C.N=C=NC(=O)Cl | 281 ± 2 | -37 ± 2
CCC(C)(O)NSC | C.CCC(=O)NSC | 336 ± 2 | -6 ± 2
CCCC(C)(S)ONC | C.CCCC(=S)ONC | 380 ± 9 | +50 ± 3
CNC(C)(F)CCS | C.C/N=C(/F)CCS | 392 ± 9 | +73 ± 2
CC(N)NC=O | C.N/C=N/C=O | 393 ± 2 | +66 ± 2
C=C/C(CC)=C(\C)CBr | C.C=CC(=C)/C(C)=C/Br | 354 ± 3 | +84 ± 3
CCCC(C)(O)C(C)C | C.CCCC(=O)C(C)C | 357 ± 2 | +24 ± 2
CC(C)C(Br)C#N | C.C/C=C(\Br)C#N | 453 ± 2 | +86 ± 2
CCOC(C)(NC)OC | C.CCO/C(=N/C)OC | 346 ± 3 | +23 ± 3